Lowest calculated barriers found (electronic energies, gas phase; reactants and products apart; ±2 kJ/mol)

C=CC(=C=O)N=C
  C=NC1=CCC1=O   ΔE = -21 kJ/mol   barrier 100 kJ/mol
  C=CC1=NCC1=O   ΔE = -32 kJ/mol   barrier 104 kJ/mol
  C=CC12CN1C2=O   ΔE = 61 kJ/mol   barrier 209 kJ/mol
  C#N.C=CC#CO   ΔE = 124 kJ/mol   barrier 256 kJ/mol

---

C/C=C(\Cl)CS.CNN=C=C=N
  CN/N=C(\C#N)[C@@H](C)[C@H](Cl)CS   ΔE = -281 kJ/mol   barrier 60 kJ/mol
  CCC(Cl)(CS)/C(C#N)=N/NC   ΔE = -276 kJ/mol   barrier 65 kJ/mol

---

CO/C(N)=C\N.S/C(Cl)=C1\CO1
  CO[C@@H](N)[C@@H](N)[C@]1(C(=S)Cl)CO1   ΔE = -179 kJ/mol   barrier 31 kJ/mol
  COC(=N)[C@@H](N)[C@@]1([C@@H](S)Cl)CO1   ΔE = -214 kJ/mol   barrier 68 kJ/mol

---

CC(N)(C=S)C(F)=S
  C[C@@]1(C(F)=S)N[C@H]1S   ΔE = 33 kJ/mol   barrier 174 kJ/mol
  C/C(N)=C(\F)SC=S   ΔE = -4 kJ/mol   barrier 175 kJ/mol
  CC1=CSSC1(N)F   ΔE = -88 kJ/mol   barrier 180 kJ/mol
  CC(F)(S)C(=N)C=S   ΔE = 2 kJ/mol   barrier 181 kJ/mol
  CC1(C=S)NC1=S.F   ΔE = 101 kJ/mol   barrier 229 kJ/mol